Isomers, calculated energies in kJ/mol (electronic energies, gas phase; best shapes found; ±3 kJ/mol)

| isomer | energy |
|---|---|
| C/N=C(/Cl)[BH2-]O/C(Br)=C/C=[SH+] | 0 |
| C[N+]#C[BH-](Cl)OC(Br)C1[CH-][SH+]1 | 56 |
| C/N=C(/Cl)[BH2-][O+]1[C@H]2[C@H](S)[C@]21Br | 285 |

| isomer | energy |
|---|---|
| CCC[C@H]1SNCC[C@@H]1C | 0 |
| CCCC1C(C)CC[NH+]1[S-] | 46 |
| C=CC(CCC)SNCC | 77 |

| isomer | energy |
|---|---|
| CO[Si@](C)(Cl)SC[C@H](C)C#N | 0 |
| CO[Si@](C)(Cl)[C@@](C)(C#N)CS | 65 |
| CO[Si@](C)(Cl)[C@@]1(C)[C]NSC1 | 235 |

| isomer | energy |
|---|---|
| CN(C/P=C/F)OC(=O)CO | 0 |
| CN1CPC(F)O/C(=C/O)O1 | 49 |
| CN1CP(CO)C(F)O[C]O1 | 173 |